Calculated reactions and barriers (electronic energies, gas phase; products apart; closed-shell steps only; from a machine-learned potential)

CC1=N[SH+:4][BH2-:1][CH:2]1[CH3:3] → CC1=N[S:4][BH:1][CH2:2]1.[CH4:3] (loss of methane): broken B1–H5, C2–C3, S4–H6; formed C2–H5, C3–H6; barrier 56 ± 1 kcal/mol, ΔE = -22 ± 1 kcal/mol

CC1[BH2-][SH+:2]N=[C:1]1C → C[C@@H]1[BH2-][S+:2]=N[C@@H:1]1C ([1,3] hydrogen shift): broken S2–H3; formed C1–H3; barrier 86 ± 2 kcal/mol, ΔE = 14 ± 1 kcal/mol


C(/[CH3:1])=[N:2]/S[C:3]1=[N:4]SCO1 → C(=[CH2:1])[N:2]1S[C:3]12OCS[NH:4]2 (rearrangement): broken C1–H5; formed N2–C3, N4–H5; barrier 48 ± 1 kcal/mol, ΔE = 28 ± 1 kcal/mol


C=C1[C@H:1](N)[C@@H:2]1C(C)=O → C=C([CH:1]=[NH2+])/[CH:2]=C(\C)[O-] (ring opening): broken C1–C2; barrier 29 ± 2 kcal/mol, ΔE = 18 ± 2 kcal/mol

CC([C@H:3]1[C@@H](N)[C:2]1=[CH2:1])=[O:4] → C/C(=[CH:3]/C(N)[C:2]#[CH:1])[OH:4] (rearrangement): broken C1–H5, C2–C3; formed O4–H5; barrier 51 ± 1 kcal/mol, ΔE = 4 ± 1 kcal/mol

C=C1[C@H](N)[C@@H:1]1C(C)=[O:2] → C=C1C(N)/[C:1]1=C(/C)[OH:2] ([1,3] hydrogen shift): broken C1–H3; formed O2–H3; barrier 67 ± 1 kcal/mol, ΔE = 17 ± 1 kcal/mol

N[C@H]1C(=[CH2:1])[C@H:2]1[C:3](=O)[CH3:4] → NC1C([CH3:1])=[CH:2]1.O=[C:3]=[CH2:4] (loss of ketene): broken C2–C3, C4–H5; formed C1–H5; barrier 81 ± 1 kcal/mol, ΔE = 40 ± 1 kcal/mol


CC[C@@H:1]([C@H](C)PC)[CH2:2][OH:3] → CC[C:1](C(C)PC)=[CH2:2].[OH2:3] (loss of water): broken C1–H4, C2–O3; formed O3–H4; barrier 72 ± 1 kcal/mol, ΔE = 8 ± 1 kcal/mol

CC[C@@H](CO)[C@@H:1]([CH3:2])[PH:3]C → CCC(CO)/[CH:1]=[P:3]/C.[CH4:2] (loss of methane): broken C1–C2, P3–H4; formed C2–H4; barrier 90 ± 2 kcal/mol, ΔE = 18 ± 1 kcal/mol